Calculated reactions and barriers (gas phase, no zero-point energy; products apart; ±0.7 kcal/mol)

CC(CN)C/N=[C:2](/[NH:1]C)[Br:3] → CC(CN)CN=[C:2]=[N:1]C.[BrH:3] (loss of hydrogen bromide): broken N1–H4, C2–Br3; formed Br3–H4; ΔE = 22.5 kcal/mol, barrier 25.1 kcal/mol

CC(CN)C/[N:2]=C(\Br)[NH:1]C → CC(CN)C[NH:2]/C(Br)=[N:1]/C ([1,3] hydrogen shift): broken N1–H3; formed N2–H3; ΔE = -1.5 kcal/mol, barrier 50.1 kcal/mol

CN/[C:1](Br)=N/[CH2:2][CH:3](CN)[CH3:4] → CN[CH:1](Br)N=[CH2:2].NC[CH:3]=[CH2:4] (fragmentation): broken C2–C3, C4–H5; formed C1–H5; ΔE = 38.2 kcal/mol, barrier 68.8 kcal/mol

CN/C(Br)=N/CC(C)[CH2:1][NH2:2] → CN/C(Br)=N/CC(C)[CH:1]=[NH:2].[H:3][H:4] (loss of hydrogen): broken C1–H3, N2–H4; formed H3–H4; ΔE = 30.2 kcal/mol, barrier 105.7 kcal/mol